Calculated relative energies of isomers, kcal/mol (electronic energies, gas phase; best shapes found)

CC(C)(Cl)[C@H]1CO[SiH2][C@@H](S)O1 < CC(C)(Cl)[C@@H]1O[C@@H]([SiH3])S[C@@H]1O < CC(C)(Cl)[C@@H](C=O)O[C@@H]([SiH3])S
0.0, 29.4 ± 0.8, 38.1 ± 0.8

CN1C=CN=C(Cl)C1Br < CC1CN=C(Br)C(Cl)=N1 < CN1CC=NC(Cl)=C1Br < C=C/N=C(Cl)\C(Br)=N\C < ClC1=NCCN2CC12Br < C[N+]1=CCN=C(Cl)[C-]1Br
0.0, 3.4 ± 0.7, 16.8 ± 0.6, 23.3 ± 0.6, 24.2 ± 0.6, 31.8 ± 0.6

CC=C=CC(=O)CO < CC#CCC(=O)CO < C=C(O)C=C=C(C)O < CC=C=C/C(O)=C/O < CC#C/C=C(/O)CO < CC#CCC1(O)CO1 < CC=C=CC1(O)CO1 < CC#CC1[C@@H](O)[C@@H]1O < CC#C[C@H]1[C@H](O)[C@@H]1O < CC1=C=CC(O)CO1
0.0, 1.7 ± 0.3, 6.7 ± 0.3, 7.9 ± 0.3, 8.9 ± 0.3, 21.0 ± 0.3, 23.5 ± 0.3, 25.5 ± 0.3, 25.7 ± 0.3, 30.3 ± 0.3

C=C(CC)NCC=S ≈ CCC1(C)NCC1=S < C/C=C(\C)NCC=S < CCC1(C)NC[C]S1 < CCC1(C)[C]SCN1 < CC[C@@]1(C)N2C[C@]21S
0.0, 0.0, 0.6 ± 0.6, 20.6 ± 0.6, 21.2 ± 0.6, 22.5 ± 0.6

CCCC(=O)CC(C)C < CC[C@@H]1C[C@H](C)C[C@H]1O < CC/C=C(\O)CC(C)C
0.0, 0.8 ± 0.4, 10.6 ± 0.4

CC(=O)/C=C\O < C/C(O)=C/C=O < CC(=O)CC=O < CC(O)=C=CO
0.0, 0.2 ± 0.2, 5.8 ± 0.2, 36.4 ± 0.2

CCCC(Br)C(C)=O < CCCC(C)(Br)C=O < CC/C=C/C(C)(O)Br < C=C(Br)C(O)CCC < CCC[C@@H]1O[C@@]1(C)Br
0.0, 4.4 ± 0.6, 9.6 ± 0.6, 16.5 ± 0.6, 22.7 ± 0.6

FB(F)OCC(F)CBr < FCC(CBr)OB(F)F < F[B-](F)(F)[O+]1CC1CBr
0.0, 0.5 ± 0.6, 9.8 ± 0.6

CC(=O)CCCl < C=C(O)C(C)Cl < C=C(O)CCCl < C[C@@]1(O)C[C@@H]1Cl
0.0, 10.6 ± 0.4, 11.4 ± 0.4, 23.5 ± 0.4

O=C(CB(O)O)Cc1ccco1 < OB(O)/C=C(\O)Cc1ccco1 < C=C=CC(=O)C/C(O)=C/B(O)O
0.0, 2.6 ± 0.8, 28.0 ± 0.8